Loss of carbon monoxide, calculated reaction energy and barrier (gas phase, no zero-point energy; products apart; closed-shell steps only)

(reaction energy, barrier; kcal/mol)
O=C1O[B-]2(C#[O+])OC2S1 | O=[B-]1C=[S+]C(=O)O1.[C-]#[O+] | 6.1 ± 0.6 | 17.1 ± 0.7
C=C=NC(=O)C=O | C=CN=C=O.[C-]#[O+] | -26.0 ± 0.5 | 28.0 ± 0.5
O=C1O[B-]2(C#[O+])OC2S1 | O=CB1OC(=O)S1.[C-]#[O+] | 2.9 ± 0.7 | 50.9 ± 0.6
C[C@]1(C(=O)F)OCC[C@@H]1F | C[C@]1(F)OCC[C@@H]1F.[C-]#[O+] | 5.8 ± 0.7 | 68.3 ± 0.8
CC(C=O)CC(C)(C)C | CCCC(C)(C)C.[C-]#[O+] | 0.0 ± 0.4 | 85.0 ± 0.4
CNC(C)(C)C(C)C(=O)F | CNC(C)(C)C(C)F.[C-]#[O+] | 16.4 ± 0.7 | 88.1 ± 0.7
O=CC1(BO)CC1 | OBC1CC1.[C-]#[O+] | 8.3 ± 0.5 | 92.3 ± 0.5